Isomers, calculated energies in eV (electronic energies, gas phase; best shapes found)

isomer,energy
CP(C)C1CC=COC1,0.00
C=CCC(C=O)P(C)C,0.20 ± 0.03
CP(C)C(C=O)C1CC1,0.46 ± 0.03
C=CCO/C=C/P(C)C,0.90 ± 0.03

isomer,energy
C1N=N[C@@H]2SC[C@H]12,0.00
C=C/C(S)=N\N=C,0.44 ± 0.02
C1=CSN=NCC1,0.45 ± 0.02
N#[N+]CC/C=C/[S-],1.40 ± 0.09
C=CC1SN1N=C,1.43 ± 0.02